Calculated reactions and barriers (gas phase, electronic energies; reactants and products apart; closed-shell steps only)

C1C[CH:1]=[CH:2]C1.C[NH2:3] → C[NH:3][CH:1]1CCC[CH2:2]1 (addition): broken N3–H4; formed C1–N3, C2–H4; barrier 55.1 ± 0.5 kcal/mol   ΔE -17.5 ± 0.5 kcal/mol

C1C[CH:1]=[CH:2]C1.[CH3:3][NH2:4] → C1C[C@H:1]([NH2:4])[C@H:2]([CH3:3])C1 (two become one): broken C3–N4; formed C1–N4, C2–C3; barrier 79.5 ± 0.5 kcal/mol   ΔE -25.8 ± 0.5 kcal/mol

C1C[CH:1]=[CH:2]C1.N[CH3:3] → N[CH2:3][CH:1]1CCC[CH2:2]1 (addition): broken C3–H4; formed C1–C3, C2–H4; barrier 87.9 ± 0.5 kcal/mol   ΔE -22.9 ± 0.5 kcal/mol

ClC[C@H]1NOC[C@@:2]1([OH:1])[Cl:3] → ClCC1NOC[C:2]1=[O:1].[ClH:3] (loss of hydrogen chloride): broken O1–H4, C2–Cl3; formed Cl3–H4; barrier 37.4 ± 0.6 kcal/mol   ΔE 7.7 ± 0.6 kcal/mol

O[C@@]1(Cl)CON[C@@H:1]1[CH2:2][Cl:3] → OC1(Cl)CON[C:1]1=[CH2:2].[ClH:3] (loss of hydrogen chloride): broken C1–H4, C2–Cl3; formed Cl3–H4; barrier 69.1 ± 0.7 kcal/mol   ΔE 18.5 ± 0.6 kcal/mol

ClC[C@H:3]1NOC[C@:2]1(Cl)[OH:1] → ClC[C:3]1=[C:2](Cl)CON1.[OH2:1] (loss of water): broken O1–C2, C3–H4; formed O1–H4; barrier 76.3 ± 0.6 kcal/mol   ΔE 16.8 ± 0.6 kcal/mol

ClC[C@H]1NO[CH2:3][C@:2]1(Cl)[OH:1] → ClCC(NO[CH3:3])[C:2](Cl)=[O:1] (rearrangement): broken O1–H4, C2–C3; formed C3–H4; barrier 88.0 ± 0.6 kcal/mol   ΔE 4.0 ± 0.6 kcal/mol

C1=[CH:1]C(c2ccncc2)C[CH2:2]1.[CH2:3]=[PH:4] → C1=[CH:2]C[C@@H](c2ccncc2)[C@H:1]1[PH:4][CH3:3] (addition): broken C2–H5; formed C1–P4, H5–C3; barrier 22.9 ± 0.9 kcal/mol   ΔE -29.2 ± 0.9 kcal/mol

C=[PH:3].c1cc(C2CC[CH:1]=[CH:2]2)ccn1 → C=[P:3][C@H:2]1[C@H](c2ccncc2)CC[CH2:1]1 (addition): broken P3–H4; formed C1–H4, C2–P3; barrier 29.3 ± 0.9 kcal/mol   ΔE -25.8 ± 0.9 kcal/mol

Cl[C:3]#C[CH:4]1NS1.OO[C:2](Cl)=[CH2:1] → OO[C:2](Cl)([CH3:1])[C:3](Cl)=C=[C:4]1NS1 (addition): broken C4–H5; formed C1–H5, C2–C3; barrier 40.6 ± 0.8 kcal/mol   ΔE -29.0 ± 0.8 kcal/mol

C1C[CH:1]=[CH:2]C1.[PH3:3] → C1C[CH2:1][CH:2]([PH2:3])C1 (addition): broken P3–H4; formed C1–H4, C2–P3; barrier 45.0 ± 0.4 kcal/mol   ΔE -22.5 ± 0.4 kcal/mol

C1=C[CH2:1]CC1.[PH3:2] → C1=C[CH:1]([PH2:2])CC1.[H:3][H:4] (exchange): broken C1–H3, P2–H4; formed C1–P2, H3–H4; barrier 100.6 ± 0.5 kcal/mol   ΔE 10.6 ± 0.4 kcal/mol

C1C[CH:1]=[CH:2]C1.O[BH2:3] → O[BH:3][CH:1]1CCC[CH2:2]1 (addition): broken B3–H4; formed C1–B3, C2–H4; barrier 11.7 ± 0.5 kcal/mol   ΔE -30.1 ± 0.5 kcal/mol

C1C[CH:1]=[CH:2]C1.[BH2:3][OH:4] → C1C[C@H:1]2[C@@H:2](C1)[OH+:4][BH2-:3]2 ([2+2] cycloaddition): formed C1–B3, C2–O4; barrier 31.7 ± 0.5 kcal/mol   ΔE 16.9 ± 0.5 kcal/mol

C1=[CH:1]CCC1.O[BH2:2] → O[BH:2][C:1]1=CCCC1.[H:3][H:4] (exchange): broken C1–H3, B2–H4; formed C1–B2, H3–H4; barrier 39.2 ± 0.5 kcal/mol   ΔE -3.0 ± 0.5 kcal/mol

C1=C[CH2:1]CC1.O[BH2:2] → O[BH:2][CH:1]1C=CCC1.[H:3][H:4] (exchange): broken C1–H3, B2–H4; formed C1–B2, H3–H4; barrier 42.8 ± 0.5 kcal/mol   ΔE 2.3 ± 0.5 kcal/mol

B[OH:3].C1C[CH:1]=[CH:2]C1 → B[O:3][CH:1]1CCC[CH2:2]1 (addition): broken O3–H4; formed C1–O3, C2–H4; barrier 49.2 ± 0.5 kcal/mol   ΔE -14.5 ± 0.5 kcal/mol

C1=CC[CH2:1]C1.[BH2:2][OH:3] → C1=CC[CH:1]([BH2-:2][OH2+:3])C1 (addition): broken C1–H4; formed C1–B2, H4–O3; barrier 52.3 ± 0.5 kcal/mol   ΔE 22.8 ± 0.5 kcal/mol

CC#CC1CC[CH:1]=[CH:2]1.[NH3:3] → CC#C[C@@H]1CC[C@H:1]([NH2:3])[CH2:2]1 (addition): broken N3–H4; formed C1–N3, C2–H4; barrier 56.5 ± 0.6 kcal/mol   ΔE -14.3 ± 0.6 kcal/mol

C[C:2]#[C:1]C1C=CCC1.[NH3:3] → C/[C:2](=[CH:1]/C1C=CCC1)[NH2:3] (addition): broken N3–H4; formed C1–H4, C2–N3; barrier 82.5 ± 2.1 kcal/mol   ΔE -31.0 ± 0.6 kcal/mol

C[CH2:2]C[C:1]O → C[C@@H:2]1C[C@@H:1]1O (rearrangement): broken C2–H3; formed C1–C2, C1–H3; barrier 27.7 ± 0.2 kcal/mol   ΔE -32.5 ± 0.2 kcal/mol

C[CH2:3][CH2:2][C][OH:1] → C(=[O:1])=[CH2:2].C[CH3:3] (loss of ethane): broken O1–H4, C2–C3; formed C3–H4; barrier 58.7 ± 0.2 kcal/mol   ΔE -30.4 ± 0.2 kcal/mol

CC[CH2:3][C:1][OH:2] → CC[CH3:3].[C-:1]#[O+:2] (loss of carbon monoxide): broken C1–C3, O2–H4; formed C3–H4; barrier 61.4 ± 0.3 kcal/mol   ΔE -51.6 ± 0.2 kcal/mol

[C:1]([OH:2])[CH2:3][CH2:4][CH3:5] → [C-:1]#[O+:2].[CH2:3]=[CH2:4].[CH4:5] (fragmentation): broken C1–C3, O2–H6, C4–C5; formed C5–H6; barrier 61.8 ± 0.2 kcal/mol   ΔE -28.3 ± 0.2 kcal/mol